Easiest reactions found, calculated (gas phase, electronic energies; reactants and products apart; closed-shell steps only; machine-learned potential, ±3 kJ/mol)

From COC(O)(CS)CCN
1. CO.NCCC(=O)CS; ΔE = 53 kJ/mol   Ea = 197 kJ/mol
2. CO.NCC/C(O)=C\S; ΔE = 80 kJ/mol   Ea = 287 kJ/mol
3. CO/C(=C\S)CCN.O; ΔE = 94 kJ/mol   Ea = 293 kJ/mol
4. CO/C(=C/CN)CS.O; ΔE = 87 kJ/mol   Ea = 313 kJ/mol
5. COC(=O)CCN.CS; ΔE = -5 kJ/mol   Ea = 337 kJ/mol

From CN(C)c1ccc(N)s1
1. CN(C)C=C=CC(N)=S; ΔE = 102 kJ/mol   Ea = 302 kJ/mol
2. CN(C)C(=S)/C=C\C=N; ΔE = 52 kJ/mol   Ea = 307 kJ/mol

From c1csc(-c2ccncc2)c1
1. C=C=CC(=S)c1ccncc1; ΔE = 198 kJ/mol   Ea = 452 kJ/mol
2. S=CCC#Cc1ccncc1; ΔE = 221 kJ/mol   Ea = 466 kJ/mol
3. C1=CC2(SC1)C1=C2C=NC=C1; ΔE = 303 kJ/mol   Ea = 471 kJ/mol
4. C1=CN=CCC=1c1cccs1; ΔE = 304 kJ/mol   Ea = 473 kJ/mol

From CC1=COC(O)=N1.CC1=COC2=C1C2
1. C=C1N=C(O)O[C@@H]1[C@@]12C[C@@H]1C(C)=CO2; ΔE = -266 kJ/mol   Ea = 36 kJ/mol
2. CC1=COC2=C1[C@@H]2[C@H]1O[C@H](O)N=C1C; ΔE = -39 kJ/mol   Ea = 249 kJ/mol